Calculated reactions, lowest barriers found (electronic energies, gas phase; relative to separate molecules; products apart, ions in contact; closed-shell steps only)

# FCS.c1ccncc1
  FCSC1C=CC=CN1   Ea = 98 ± 3 kJ/mol; ΔE = +22 ± 3 kJ/mol  (addition)
  FCSC1CC=CC=N1   Ea = 239 ± 3 kJ/mol; ΔE = +36 ± 3 kJ/mol  (addition)
  FCSC1C=CC=NC1   Ea = 243 ± 3 kJ/mol; ΔE = +43 ± 3 kJ/mol  (addition)
  FCSC1C=NC=CC1   Ea = 262 ± 9 kJ/mol; ΔE = +41 ± 3 kJ/mol  (addition)
  F[C@H](S)[C@H]1C=CCC=N1   Ea = 292 ± 3 kJ/mol; ΔE = +24 ± 3 kJ/mol  (addition)
  F[C@H](S)[C@H]1C=CCN=C1   Ea = 294 ± 3 kJ/mol; ΔE = +32 ± 3 kJ/mol  (addition)
  F[C@H]1C=C[C@@H](CS)N=C1   Ea = 329 ± 9 kJ/mol; ΔE = +36 ± 3 kJ/mol
  FC(S)C1C=CNC=C1   Ea = 344 ± 3 kJ/mol; ΔE = +9 ± 3 kJ/mol  (addition)
# C=C(C)CC(=O)OC(C)=O.Cl
  C=C(C)CC(=O)O.CC(=O)Cl   Ea = 106 ± 3 kJ/mol; ΔE = -11 ± 3 kJ/mol
  CC(=O)OC(=O)CC(C)(C)Cl   Ea = 154 ± 3 kJ/mol; ΔE = -83 ± 3 kJ/mol  (addition)
  CC(=O)OC(=O)CC(C)CCl   Ea = 194 ± 3 kJ/mol; ΔE = -78 ± 3 kJ/mol  (addition)
# FCc1ccco1.c1ccncc1
  FCC1=C[C@H]2[C@@H]3C=C[C@@H](N=C3)[C@H]2O1   Ea = 156 ± 4 kJ/mol; ΔE = +38 ± 4 kJ/mol  ([4+2] cycloaddition)
  FC[C@]12OC=C[C@H]1[C@H]1C=C[C@@H]2N=C1   Ea = 161 ± 4 kJ/mol; ΔE = +34 ± 4 kJ/mol  ([4+2] cycloaddition)
  FC[C@]12OC=C[C@H]1[C@H]1C=C[C@@H]2C=N1   Ea = 164 ± 4 kJ/mol; ΔE = +33 ± 4 kJ/mol  ([4+2] cycloaddition)
  FC[C@]12C=C[C@H](O1)[C@H]1C=CC=CN12   Ea = 175 ± 4 kJ/mol; ΔE = +104 ± 4 kJ/mol  ([4+2] cycloaddition)
  FCC1(c2ccccn2)C=CCO1   Ea = 227 ± 4 kJ/mol; ΔE = -35 ± 4 kJ/mol  (addition)
  F/C=C1\OC=C[C@H]1[C@@H]1CC=CC=N1   Ea = 256 ± 4 kJ/mol; ΔE = +108 ± 4 kJ/mol  (addition)
# C=[N+](C)[O-].CC(=O)OC(=O)CN(C)C
  CN(C)CC(=O)OC1(C)OCN(C)O1   Ea = 43 ± 4 kJ/mol; ΔE = -53 ± 4 kJ/mol  ([3+2] cycloaddition)
  CON(C)CC(=O)OC(=O)CN(C)C   Ea = 287 ± 9 kJ/mol; ΔE = -20 ± 4 kJ/mol
# COC(=O)CF.NO
  CO.O=C(CF)NO   Ea = 146 ± 2 kJ/mol; ΔE = +1 ± 2 kJ/mol
  COC(O)(CF)ON   Ea = 161 ± 2 kJ/mol; ΔE = -14 ± 2 kJ/mol  (addition)
  CO.NOC(=O)CF   Ea = 189 ± 2 kJ/mol; ΔE = +13 ± 2 kJ/mol
# NCCF.O=CO
  OC(O)NCCF   Ea = 150 ± 2 kJ/mol; ΔE = -8 ± 2 kJ/mol  (addition)
  O.O=CNCCF   Ea = 163 ± 2 kJ/mol; ΔE = -26 ± 2 kJ/mol
  O=C(O)NCCF.[H][H]   Ea = 311 ± 2 kJ/mol; ΔE = -13 ± 2 kJ/mol
  NC(C=O)CF.O   Ea = 327 ± 2 kJ/mol; ΔE = +37 ± 2 kJ/mol
# C=[N+](C)[O-].FCS
  C=NC.OSCF   Ea = 182 ± 2 kJ/mol; ΔE = -84 ± 2 kJ/mol
  C=NC.O=[SH]CF   Ea = 210 ± 2 kJ/mol; ΔE = -15 ± 2 kJ/mol  (substitution at oxygen)
  CN(O)CF.[CH]S   Ea = 223 ± 2 kJ/mol; ΔE = +211 ± 2 kJ/mol
  C=N[O-].C=[SH+].CF   Ea = 395 ± 9 kJ/mol; ΔE = +234 ± 9 kJ/mol  (loss of fluoromethane)
# CF.[N-]=[N+]=N
  CN=[N+]=[N-].F   Ea = 276 ± 2 kJ/mol; ΔE = -29 ± 1 kJ/mol
  [N-]=[N+](N)CF   Ea = 338 ± 2 kJ/mol; ΔE = +77 ± 1 kJ/mol  (addition)
  C=NN=N.F   Ea = 344 ± 2 kJ/mol; ΔE = +30 ± 2 kJ/mol